Computed reactions and barriers (gas phase, no zero-point energy; reactants and products apart; closed-shell steps only; machine-learned potential)

Cl/C=C1/CCN=[CH:1][O:2]1>>Cl/C=C(/CC[N+]#[C-:1])[OH:2]
broken C1–O2, C1–H3; formed O2–H3
activation energy 63.0 ± 0.6 kcal/mol, ΔE = +12.7 ± 0.6 kcal/mol

Cl/C=[C:1]1/[CH2:2][CH2:3]N=C[O:4]1>>C(N=[CH2:3])=[O:4].ClC=[C:1]=[CH2:2]
broken C1–O4, C2–C3
activation energy 72.0 ± 0.6 kcal/mol, ΔE = +48.9 ± 0.6 kcal/mol

Cl/[CH:1]=C1\O[CH:4]=N[CH2:3][CH2:2]1>>Cl[C@H:1]1C(=[CH2:2])O[C@@H:4]1N=[CH2:3]
broken C2–C3; formed C1–C4
activation energy 76.2 ± 2.1 kcal/mol, ΔE = +25.8 ± 0.6 kcal/mol

Cl/[CH:1]=[C:2]1/C[CH2:3]N=[CH:4]O1>>Cl[CH2:1][C@:2]12C[CH:3]=N[C@H:4]1O2
broken C3–H5; formed C1–H5, C2–C4
activation energy 79.7 ± 0.6 kcal/mol, ΔE = +11.0 ± 0.6 kcal/mol

Cl/[CH:1]=C1/C[CH2:2][N:3]=[CH:4][O:5]1>>Cl[CH:1]1C(=[O:5])C[CH2:2]1.[N:3]#[CH:4]
broken C2–N3, C4–O5; formed C1–C2
activation energy 81.7 ± 2.1 kcal/mol, ΔE = +16.1 ± 0.6 kcal/mol

Cl/C=[C:1]1/[CH2:2]CN=C[O:3]1>>ClC=[C:1]=[CH:2]C/N=C\[OH:3]
broken C1–O3, C2–H4; formed O3–H4
activation energy 95.2 ± 0.6 kcal/mol, ΔE = +28.0 ± 0.6 kcal/mol

CC1=C(C)[CH2:2][O:1]1>>CC(C(C)=[CH2:2])=[O:1]
broken O1–C2
activation energy 29.2 ± 0.2 kcal/mol, ΔE = -27.3 ± 0.2 kcal/mol

C[C:1]1=[C:2](C)[O:3][CH2:4]1>>C[C:1]#[C:2]C.[O:3]=[CH2:4]
broken C1–C4, C2–O3
activation energy 75.1 ± 0.3 kcal/mol, ΔE = +20.2 ± 0.3 kcal/mol

CC1CSC([CH2:3][O:2][CH3:1])=[CH:4]C1>>CC1CSC(=[CH2:3])[CH2:4]C1.[CH2:1]=[O:2]
broken C1–H5, O2–C3; formed C4–H5
activation energy 50.4 ± 0.7 kcal/mol, ΔE = +10.7 ± 0.7 kcal/mol

COCC1=C[CH2:1][CH:2](C)[CH2:3][S:4]1>>COCC(C=[CH2:1])=[S:4].C[CH:2]=[CH2:3]
broken C1–C2, C3–S4
activation energy 55.5 ± 0.8 kcal/mol, ΔE = +43.8 ± 0.7 kcal/mol

COCC1=CC[CH:1](C)[CH2:2][S:3]1>>COC/C(=C/C[C:1](C)=[CH2:2])[SH:3]
broken C1–H4, C2–S3; formed S3–H4
activation energy 77.1 ± 2.2 kcal/mol, ΔE = +18.6 ± 0.7 kcal/mol

COCC1=[CH:1]C[CH:2](C)[CH2:3][S:4]1>>COCC([CH2:1]C[C:2](C)=[CH2:3])=[S:4]
broken C2–H5, C3–S4; formed C1–H5
activation energy 79.2 ± 0.7 kcal/mol, ΔE = +19.1 ± 0.7 kcal/mol

COCC1=C[CH2:1]C(C)[CH2:2][S:3]1>>COCC(/C=[CH:1]\C(C)[CH3:2])=[S:3]
broken C1–H4, C2–S3; formed C2–H4
activation energy 92.1 ± 2.1 kcal/mol, ΔE = +19.2 ± 0.7 kcal/mol

COC[C:1]1=CCC(C)[CH2:2][S:3]1>>COC/[CH:1]=C/CC(C)[CH:2]=[S:3]
broken C1–S3, C2–H4; formed C1–H4
activation energy 93.5 ± 2.1 kcal/mol, ΔE = +23.3 ± 0.7 kcal/mol

CC1C[N:3]([C:2](=O)[CH3:1])C1=[S:4]>>CC1C[N:3]=C1[SH:4].O=[C:2]=[CH2:1]
broken C1–H5, C2–N3; formed S4–H5
activation energy 53.5 ± 0.7 kcal/mol, ΔE = +51.8 ± 0.6 kcal/mol

CC(=[O:1])[N:2]1C[CH:3](C)[C:4]1=S>>C/C([OH:1])=[N:2]/C[C:3](C)=[C:4]=S
broken N2–C4, C3–H5; formed O1–H5
activation energy 63.7 ± 0.7 kcal/mol, ΔE = +24.4 ± 0.6 kcal/mol

CC(=[O:1])[N:2]1C(=S)C(C)[CH2:3]1>>CC1=[N:2]C(=S)C(C)[CH2:3][O:1]1
broken N2–C3; formed O1–C3
activation energy 79.1 ± 0.7 kcal/mol, ΔE = +3.4 ± 0.6 kcal/mol

CC(=O)[N:1]1[CH2:2]C(C)[C:3]1=S>>CC(=O)/[N:1]=[CH:2]/C(C)[CH:3]=S
broken N1–C3, C2–H4; formed C3–H4
activation energy 86.6 ± 0.6 kcal/mol, ΔE = +16.3 ± 0.6 kcal/mol

CC(=O)[N:1]1C[CH:2](C)[C:3]1=S>>CC(=O)[NH:1]C[C:2](C)=[C:3]=S
broken N1–C3, C2–H4; formed N1–H4
activation energy 91.3 ± 0.6 kcal/mol, ΔE = +10.4 ± 0.7 kcal/mol

CN(C)C1=C[NH:1]S1.COC#C[C:2]#[N:3]>>COC#C[C:2]([N:1]1C=C(N(C)C)S1)=[NH:3]
broken N1–H4; formed N1–C2, H4–N3
activation energy 50.1 ± 0.9 kcal/mol, ΔE = -4.0 ± 0.9 kcal/mol

ClC1C[C:4]1=[CH2:3].OC1N[CH:1]=C1[PH2:2]>>O[C@H]1N[C@H:1]([CH2:3][C@@H:4]2C[C@@H]2Cl)C1=[PH:2]
broken P2–H5; formed C1–C3, H5–C4
activation energy 24.1 ± 0.8 kcal/mol, ΔE = -40.0 ± 0.8 kcal/mol

CC1([CH:2](F)C#CN=[CH2:1])CC1>>CC1([C:2](F)=C=C=N[CH3:1])CC1
broken C2–H3; formed C1–H3
activation energy 70.5 ± 0.7 kcal/mol, ΔE = -2.3 ± 0.7 kcal/mol

C=N[C:1]#C[CH:2](F)[C:3]1(C)C[CH2:4]1>>C=N[CH:1]=C=[CH:2]F.C[C:3]1=[CH:4]C1
broken C2–C3, C4–H5; formed C1–H5
activation energy 74.7 ± 0.7 kcal/mol, ΔE = +51.9 ± 0.7 kcal/mol

C[C:1](/C([OH:3])=[C:4]1/CCS1)=[O:2]>>C[C@@:1]1([OH:2])C(=[O:3])[C@:4]12CCS2
broken O3–H5; formed C1–C4, O2–H5
activation energy 44.1 ± 0.6 kcal/mol, ΔE = +40.4 ± 0.6 kcal/mol

CC(=O)/C([OH:1])=[C:2]1/CCS1>>CC(=O)C(=[O:1])[CH:2]1CCS1
broken O1–H3; formed C2–H3
activation energy 76.3 ± 0.6 kcal/mol, ΔE = +0.5 ± 0.6 kcal/mol

O=[C:2]([CH3:1])/[C:3](O)=C1/CCS1>>O/[CH:3]=C1\CCS1.O=[C:2]=[CH2:1]
broken C1–H4, C2–C3; formed C3–H4
activation energy 81.5 ± 0.6 kcal/mol, ΔE = +40.5 ± 0.6 kcal/mol